Retro-[2+1] cycloaddition: 4 computed examples (electronic energies, gas phase; products apart; closed-shell steps only; machine-learned potential, ±1.8 kJ/mol)

(reaction energy; kJ/mol)
CC#CC(C)C1=CC1=O → C#CC(C)C#CC.[C-]#[O+]: -17
N=C1CC1N → C=CN.[C-]#[NH+]: 1
C[C@H]1C(=O)[C@@]1(C)Br → C/C=C(/C)Br.[C-]#[O+]: -91
CO[C@H]([SiH2]O)[C@@H]1C/C1=N\N → C=CC(OC)[SiH2]O.[C-]#[N+]N: 84